Easiest reactions found, calculated (gas phase, no zero-point energy; closed-shell steps only; from a machine-learned potential, ±0.03 eV)

Start: NC=C=C(CC=C=CCl)NN

| product | barrier (eV) | reaction energy (eV) |
|---|---|---|
| [NH-]C=C=C(CC=C=CCl)[NH2+]N | 2.02 | 1.91 |
| NC=C=C1CCC(Cl)=CN1N | 3.01 | -1.51 |